Computed reactant, transition state and product (gas phase, electronic energies; from a machine-learned potential, ±0.6 kcal/mol)

C[BH-](C)/[NH+]=C\CNC(C)=O → CB(C)NCCNC(C)=O ([1,3] hydrogen shift)

Reactant (Å):
C -0.3 -0.4 -0.7
C 0.9 0.4 -0.2
N -1.0 -1.1 0.2
N 1.2 1.4 -1.2
C 1.8 1.0 -2.4
C 2.3 2.1 -3.3
O 2.0 -0.2 -2.6
H -0.4 -0.5 -1.7
H 0.7 0.9 0.7
H 1.7 -0.3 -0.0
H -1.8 -1.6 -0.2
H 1.2 2.4 -1.0
H 1.8 3.1 -3.0
H 2.1 1.9 -4.3
H 3.4 2.2 -3.2
C -1.5 -2.5 2.2
B -0.9 -1.1 1.8
C -1.8 0.2 2.3
H -2.6 -2.6 1.9
H -1.5 -2.6 3.3
H -1.0 -3.4 1.8
H 0.2 -1.0 2.1
H -1.8 0.2 3.4
H -1.5 1.1 1.9
H -2.9 0.1 2.0

Transition state (Å), 25 kcal/mol above it:
C -0.1 -0.5 -0.3
C 0.8 0.7 0.1
N -1.4 -0.4 -0.0
N 1.0 1.5 -1.1
C 1.8 1.1 -2.1
C 1.9 1.9 -3.3
O 2.4 0.0 -2.0
H 0.3 -1.2 -0.9
H 0.3 1.3 0.8
H 1.8 0.3 0.4
H -1.9 -1.1 -0.5
H 0.4 2.3 -1.3
H 1.4 2.9 -3.2
H 1.6 1.4 -4.2
H 3.0 2.2 -3.5
C -1.7 -2.5 1.6
B -0.9 -1.1 1.6
C -1.2 0.0 2.7
H -2.8 -2.3 1.5
H -1.5 -3.0 2.5
H -1.4 -3.1 0.7
H 0.3 -1.3 1.5
H -1.0 -0.4 3.7
H -0.7 0.9 2.6
H -2.3 0.2 2.7

Product (Å), at -38 kcal/mol:
C 1.1 -0.6 0.5
C 1.4 0.9 0.1
N -0.3 -0.9 0.5
N 0.9 1.2 -1.2
C 1.6 0.9 -2.3
C 1.0 1.2 -3.6
O 2.7 0.3 -2.2
H 1.6 -1.2 -0.2
H 0.8 1.5 0.9
H 2.4 1.1 0.2
H -0.7 -1.2 -0.5
H -0.0 1.6 -1.3
H 0.1 1.9 -3.5
H 0.8 0.3 -4.1
H 1.8 1.8 -4.2
C -2.8 -1.3 1.2
B -1.3 -0.9 1.5
C -0.8 -0.5 3.0
H -3.4 -0.4 1.3
H -3.1 -2.0 1.9
H -2.9 -1.6 0.2
H 1.5 -0.8 1.5
H -0.6 -1.5 3.5
H 0.1 0.1 3.1
H -1.6 -0.1 3.5

Bond lengths, start to saddle to product (Å; atoms in order): B17–H22 1.22, 1.23, 2.72; C1–H22 2.80, 1.97, 1.09


C=C(C)CCBr.C=[NH2+] → C=C(CC[NH3+])CCBr (addition)

Reactant (Å):
C 1.3 0.5 0.4
C 1.7 2.0 0.6
Br 3.6 2.0 0.7
C -0.2 0.4 0.4
C -0.9 1.0 -0.8
C -0.9 -0.2 1.3
H 1.7 0.1 -0.5
H 1.6 -0.1 1.3
H 1.4 2.6 -0.2
H 1.3 2.4 1.5
H -0.8 2.1 -0.8
H -2.0 0.8 -0.9
H -0.4 0.7 -1.8
H -0.4 -0.6 2.2
H -2.0 -0.2 1.3
C -0.5 -2.3 -0.3
N -1.2 -2.2 -1.4
H 0.5 -2.1 -0.2
H -1.1 -2.7 0.6
H -2.1 -2.4 -1.5
H -0.7 -1.9 -2.2

Transition state (Å), 3 kcal/mol above it:
C 1.4 0.4 0.2
C 1.9 1.8 0.5
Br 3.8 1.8 0.6
C -0.1 0.4 0.1
C -0.7 1.0 -1.0
C -0.8 -0.3 1.1
H 1.9 0.1 -0.7
H 1.8 -0.2 1.0
H 1.7 2.5 -0.3
H 1.5 2.2 1.4
H -1.4 1.8 -0.7
H -1.4 0.3 -1.5
H 0.0 1.4 -1.8
H -0.4 -0.5 2.0
H -1.9 -0.1 1.1
C -0.9 -1.9 0.2
N -1.7 -2.0 -0.9
H 0.2 -2.1 -0.0
H -1.2 -2.4 1.1
H -2.6 -2.2 -0.8
H -1.3 -2.0 -1.8

Product (Å), at -25 kcal/mol:
C 1.5 0.6 -0.2
C 2.0 1.7 0.7
Br 3.9 1.5 0.9
C -0.0 0.6 -0.3
C -0.7 1.2 -1.3
C -0.8 -0.1 0.9
H 1.9 0.7 -1.2
H 1.8 -0.4 0.1
H 1.8 2.6 0.3
H 1.6 1.6 1.7
H -1.8 1.3 -1.2
H -1.2 -1.2 -1.4
H -0.2 1.6 -2.1
H -0.3 0.1 1.8
H -1.8 0.3 1.0
C -0.8 -1.6 0.6
N -1.6 -1.8 -0.7
H 0.1 -2.0 0.5
H -1.4 -2.1 1.4
H -2.6 -1.6 -0.6
H -1.5 -2.8 -1.0

Bond lengths, start to saddle to product (Å; atoms in order): C5–H12 1.09, 1.10, 2.41; C6–C16 2.61, 1.87, 1.52; H12–N17 3.16, 2.34, 1.03